Isomers, calculated energies in kcal/mol (gas phase, no zero-point energy; best shapes found; from a machine-learned potential, ±0.6 kcal/mol)

| isomer | energy |
|---|---|
| CCN(C(=N)P)C(N)=O | 0.0 |
| CCN(C(N)=O)C(N)=P | 0.9 |
| CCN1C(=N)POC1N | 4.0 |
| CCN1C(=O)NC1(N)P | 16.3 |
| CCN(C(=N)O)C(=N)P | 22.0 |
| CCN1C(=N)PC1(N)O | 23.1 |